Lowest calculated barriers found (gas phase, no zero-point energy; reactants and products apart; machine-learned potential)

Reactions of OC/C(O)=C/S.S=CC#CSS
- OC[C@](O)(C=S)[C@H](S)C#CSS: barrier 54 ± 4 kJ/mol   energy change -78 ± 4 kJ/mol
- OC[C@]1(O)C(SS)=C=CS[C@H]1S: barrier 107 ± 4 kJ/mol   energy change -82 ± 4 kJ/mol
- OC[C@]1(O)SC=C=C(SS)[C@H]1S: barrier 108 ± 4 kJ/mol   energy change -101 ± 4 kJ/mol

Reactions of CC(/C=C/O)CO
- C/C=C/CO.C=O: barrier 218 ± 1 kJ/mol   energy change 99 ± 1 kJ/mol
- CC(CO)CC=O: barrier 263 ± 1 kJ/mol   energy change -34 ± 1 kJ/mol
- C[C@H]1CO[C@@H](O)C1: barrier 275 ± 1 kJ/mol   energy change -62 ± 1 kJ/mol
- C[C@H]1CO[C@H](O)C1: barrier 277 ± 1 kJ/mol   energy change -63 ± 1 kJ/mol
- C=C(C)/C=C/O.O: barrier 302 ± 1 kJ/mol   energy change 30 ± 1 kJ/mol
- C#CC(C)CO.O: barrier 346 ± 1 kJ/mol   energy change 112 ± 1 kJ/mol
- C=O.CC/C=C/O: barrier 390 ± 1 kJ/mol   energy change 88 ± 1 kJ/mol

Reactions of CCC(F)(Cl)SN=O
- CCC(F)(Cl)ON=S: barrier 203 ± 9 kJ/mol   energy change 16 ± 2 kJ/mol
- O=NCCC(F)(S)Cl: barrier 246 ± 9 kJ/mol   energy change 25 ± 2 kJ/mol
- C/C=C(/F)Cl.ON=S: barrier 247 ± 2 kJ/mol   energy change 113 ± 2 kJ/mol
- C/C=C(\F)Cl.ON=S: barrier 249 ± 2 kJ/mol   energy change 113 ± 2 kJ/mol
- C/C=C(/Cl)SN=O.F: barrier 280 ± 2 kJ/mol   energy change 50 ± 2 kJ/mol

Reactions of NC1N=C=C(Cl)ON1
- N#CC(=O)Cl.N=CN: barrier 21 ± 2 kJ/mol   energy change -323 ± 3 kJ/mol